Easiest reactions found, calculated (electronic energies, gas phase; products apart; closed-shell steps only; machine-learned potential, ±0.6 kcal/mol)

{"reactant": "CC=C=C(Br)C(F)S", "reactions_kcal_mol": [{"product": "C/C=C\\[C@]1(Br)S[C@@H]1F", "barrier": 32.3, "reaction_energy": -11.3}, {"product": "CCC#CBr.FC=S", "barrier": 46.6, "reaction_energy": 26.2}, {"product": "CC=C=C(Br)C=S.F", "barrier": 46.7, "reaction_energy": 7.1, "type": "loss of hydrogen fluoride"}, {"product": "Br.C=CC#CC(F)S", "barrier": 51.4, "reaction_energy": 20.8, "type": "loss of hydrogen bromide"}, {"product": "CCC1=C(Br)C(F)S1", "barrier": 63.8, "reaction_energy": -15.4}, {"product": "C[C@H](F)C1=C(Br)[C@H]1S", "barrier": 65.5, "reaction_energy": 16.5}]}

* * *

{"reactant": "CCC(Br)C(=O)SC", "reactions_kcal_mol": [{"product": "Br.C/C=C/C(=O)SC", "barrier": 57.0, "reaction_energy": 16.0, "type": "loss of hydrogen bromide"}, {"product": "Br.C/C=C\\C(=O)SC", "barrier": 58.9, "reaction_energy": 17.9, "type": "loss of hydrogen bromide"}, {"product": "CCC(Br)C(=S)OC", "barrier": 64.5, "reaction_energy": 13.5, "type": "[1,3] shift of a group"}, {"product": "C=C.CS/C(O)=C\\Br", "barrier": 66.8, "reaction_energy": 49.9, "type": "loss of ethylene"}, {"product": "CCC(Br)=C=O.CS", "barrier": 67.5, "reaction_energy": 40.6, "type": "loss of methanethiol"}, {"product": "CC/C(Br)=C(\\O)SC", "barrier": 69.6, "reaction_energy": 20.0, "type": "[1,3] hydrogen shift"}, {"product": "CSC(=O)C(C)CBr", "barrier": 74.9, "reaction_energy": -2.1}, {"product": "C=S.CCC(Br)C=O", "barrier": 121.0, "reaction_energy": 38.9}]}